Computed reactions and their energies (gas phase, no zero-point energy; reactants and products apart; closed-shell steps only; machine-learned potential)

CC1=C(CF)[CH2:2][CH:1]=C1C>>CC1=C(C)[CH2:1][CH:2]=C1CF
broken C2–H3; formed C1–H3
ΔE = +0.03 ± 0.03 eV

CC1=CCC([CH2:1][F:2])=C1[CH3:3]>>CC1=CCC(=[CH2:1])C1=[CH2:3].[FH:2]
broken C1–F2, C3–H4; formed F2–H4
ΔE = +0.51 ± 0.03 eV

OC[CH:2](N=[CH2:1])[CH2:3]N=[O:4]>>OC/[CH:2]=N/[CH2:1][O:4]N=[CH2:3]
broken C2–C3; formed C1–O4
ΔE = -0.49 ± 0.02 eV

OCC([N:2]=[CH2:1])[CH2:3]N=[O:4]>>OCC1[NH:2][CH2:1][O:4]N=[CH:3]1
broken C3–H5; formed C1–O4, N2–H5
ΔE = -0.96 ± 0.02 eV

O=NC[CH:2](N=[CH2:1])[CH2:3][OH:4]>>O=NC/[CH:2]=N/[CH3:1].[CH2:3]=[O:4]
broken C2–C3, O4–H5; formed C1–H5
ΔE = +0.87 ± 0.02 eV

O=NC[CH:2](N=[CH2:1])[CH2:3][OH:4]>>O=NC/[CH:2]=N\[CH3:1].[CH2:3]=[O:4]
broken C2–C3, O4–H5; formed C1–H5
ΔE = +1.04 ± 0.02 eV

O=NCC(C[OH:3])[N:2]=[CH2:1]>>O=NCC1C[O:3][CH2:1][NH:2]1
broken O3–H4; formed C1–O3, N2–H4
ΔE = -0.26 ± 0.02 eV

CC1=C[C:1]2(C=C2)[O:2]1>>CC(C=[C:1]1C=C1)=[O:2]
broken C1–O2
ΔE = -0.97 ± 0.01 eV

C[C:1]1=[CH:2][C:3]2(C=C2)[O:4]1>>C1=C[C:3]1=[O:4].C[C:1]#[CH:2]
broken C1–O4, C2–C3
ΔE = +0.65 ± 0.01 eV

C1=C([CH3:1])O[C:2]12C=[CH:3]2>>C1=[C:2](C=[CH2:3])OC1=[CH2:1]
broken C1–H4, C2–C3; formed C3–H4
ΔE = -1.12 ± 0.01 eV

CC(C)[CH:1]([NH2:2])[Cl:3]>>CC(C)[CH:1]=[NH:2].[ClH:3]
broken C1–Cl3, N2–H4; formed Cl3–H4
ΔE = +0.81 ± 0.02 eV

C[CH:1]([CH3:2])[CH:3](N)[Cl:4]>>C[C@H:1]([C@@H:3](N)[CH3:2])[Cl:4]
broken C1–C2, C3–Cl4; formed C1–Cl4, C2–C3
ΔE = +0.13 ± 0.02 eV

C[CH:1](C)[CH:2]([NH2:3])[Cl:4]>>C[C:1](C)=[CH:2][NH2:3].[ClH:4]
broken C1–H5, C2–Cl4, N3–H6; formed N3–H5, Cl4–H6
ΔE = +0.84 ± 0.02 eV

CC1C/[C:2]1=[N:3]/O.FN1OC1C[SH:1]>>C[C@@H]1C[C@@:2]1([S:1]C[C@@H]1ON1F)[NH:3]O
broken S1–H4; formed S1–C2, H4–N3
ΔE = -1.05 ± 0.04 eV

CN[C:1](C[OH:2])=[C:3](F)F>>CN[C:1]1([CH:3](F)F)C[O:2]1
broken O2–H4; formed C1–O2, C3–H4
ΔE = +0.14 ± 0.02 eV

C[NH:1]C(CO)=[C:2](F)F>>C/[N:1]=C(\CO)[CH:2](F)F
broken N1–H3; formed C2–H3
ΔE = -0.40 ± 0.02 eV

CNC([CH2:1][OH:2])=[C:3](F)F>>CNC(=[CH2:1])[C:3](F)(F)[OH:2]
broken C1–O2; formed O2–C3
ΔE = -1.07 ± 0.02 eV

C[NH:1]C(=C(F)F)[CH2:2]O>>C[NH2+:1]/C([C-](F)F)=[CH:2]\O
broken C2–H3; formed N1–H3
ΔE = +2.51 ± 0.03 eV

CN[C:1]([CH2:2][OH:3])=[C:4](F)F>>CN[C:1]1([OH:3])[CH2:2][C:4]1(F)F
broken C2–O3; formed C1–O3, C2–C4
ΔE = +0.19 ± 0.02 eV

CN[C:1](=C(F)F)[CH2:2][OH:3]>>CN[CH:1]=C(F)F.[CH2:2]=[O:3]
broken C1–C2, O3–H4; formed C1–H4
ΔE = +0.90 ± 0.02 eV

CC=[C:3]=[CH:2][C@]1([C@@H](C)[BH2:1])NCO1>>C/C=[CH:3]/[C@@H:2]1[C@@]2(NCO2)[C@@H](C)[BH:1]1
broken B1–H4; formed B1–C2, C3–H4
ΔE = -0.39 ± 0.03 eV

CC=[C:3]=C[C@@:2]1([C@@H](C)[BH2:1])O[CH2:5][NH:4]1>>C/C=[CH:3]\C=[C:2]1/O[CH:5]=[NH+:4][BH2-:1]C1C
broken C2–N4, C5–H6; formed B1–N4, C3–H6
ΔE = -2.52 ± 0.03 eV

B[C@H](C)[C@:1]1(C=[C:2]=CC)O[CH2:4][NH:3]1>>BC(C)/[C:1](=C/[CH:2]=C/C)O[CH:4]=[NH:3]
broken C1–N3, C4–H5; formed C2–H5
ΔE = -1.29 ± 0.03 eV

CC([CH3:1])/[C:2](CCl)=[CH:3]/F>>C[C@@H]1[CH2:1][C@:2]1(CCl)[CH2:3]F
broken C1–H4; formed C1–C2, C3–H4
ΔE = +0.19 ± 0.02 eV

CC(C)/C(=[CH:1]/F)[CH2:2][Cl:3]>>CC(C)C1=[C:1](F)[CH2:2]1.[ClH:3]
broken C1–H4, C2–Cl3; formed C1–C2, Cl3–H4
ΔE = +2.26 ± 0.02 eV

C[CH:1](C)/[C:2](CCl)=[CH:3]/[F:4]>>C[CH:1](C)/[CH:3]=[C:2](\CCl)[F:4]
broken C1–C2, C3–F4; formed C1–C3, C2–F4
ΔE = -0.03 ± 0.02 eV